Calculated reactions, lowest barriers found (gas phase, electronic energies; reactants and products apart; closed-shell steps only)

product, reaction energy, barrier (kcal/mol)

C=C1NC(F)CO1
C=C1N=CCO1.F	11.2 ± 0.5	46.6 ± 0.5
C=C1NC=CO1.F	17.0 ± 0.5	51.0 ± 0.5
CC1=NC(F)CO1	-12.6 ± 0.5	63.1 ± 0.5
C=C=NC(F)CO	21.1 ± 0.5	81.1 ± 0.5
C=C1NCC(F)O1	0.0 ± 0.5	89.0 ± 0.6
C=C(/N=C/F)OC	15.6 ± 0.5	117.9 ± 0.5

* * *

C/N=C\N(C)O.NC/C(Cl)=C\O
C=N[C@H](N(C)O)[C@](Cl)(CN)CO	-18.9 ± 0.8	45.4 ± 0.8

* * *

N[C@H]1OC[C@@H](O)[C@H]1Br
N=C[C@H](Br)[C@H](O)CO	8.7 ± 0.6	56.8 ± 0.6
CO[C@H](N)[C@H](Br)C=O	12.2 ± 0.6	90.6 ± 0.6
N=COCC(O)CBr	6.0 ± 0.6	92.3 ± 0.6

* * *

C=C(N)N(N)CCOC
C=C([NH-])[NH+](N)CCOC	30.4 ± 0.6	47.8 ± 0.6
COCCN(N)C(C)=N	-10.1 ± 0.6	53.7 ± 0.6
COCCN1NC1(C)N	8.1 ± 0.6	68.5 ± 0.6
[CH-]=C([NH3+])N(N)CCOC	66.1 ± 0.6	74.0 ± 0.6
CO.N=C1CCCN1N	-14.4 ± 0.6	88.0 ± 0.6

* * *

CCN(S)C#CO
CC[N+]([S-])=C=CO	-6.2 ± 0.5	29.6 ± 0.5
C=C.OC=C=NS	3.7 ± 0.5	44.9 ± 0.5
CC[N+](S)=C=C[O-]	-9.0 ± 0.5	54.5 ± 0.5

* * *

CC#CC(N)=C=CC
CC#CC(=N)/C=C\C	-16.9 ± 0.6	50.6 ± 0.6
C=C/C=C(/N)C#CC	-18.7 ± 0.6	67.0 ± 0.6

* * *

CNC1(ON)CCCO1
C/N=C1\CCCO1.NO	14.7 ± 0.6	49.6 ± 0.6
C/N=C(/CCCO)ON	10.5 ± 0.6	51.6 ± 0.6
C/N=C(\CCCO)ON	6.6 ± 0.6	63.9 ± 0.6
C=CCC(O)(NC)ON	8.7 ± 0.6	89.6 ± 0.6

* * *

C[C@]12CCC[C@@]1(S)O2
CC1(O)CCCC1=S	-12.5 ± 0.6	33.2 ± 0.6
CC(=O)C1(S)CCC1	0.5 ± 0.6	55.5 ± 0.6
CC1(O)CCC=C1S	-10.6 ± 0.6	56.5 ± 0.6
C=C1CCCC1(O)S	-5.2 ± 0.6	56.9 ± 0.6
CC1CCCC(=S)O1	-12.6 ± 0.6	57.5 ± 0.6
CC1=CCCC1(O)S	-9.8 ± 0.6	59.1 ± 0.6
CCCC1(C)OC1=S	11.7 ± 0.6	78.3 ± 0.6

* * *

N=C=C=C(O)CN
N=C=CC(=O)CN	-21.6 ± 0.5	36.3 ± 0.5
N#CC#CCN.O	-2.2 ± 0.5	46.8 ± 0.5
NC#CC1(O)CN1	18.4 ± 0.5	62.9 ± 0.5
NC#C/C(O)=C/N	-0.8 ± 0.5	64.2 ± 0.5
N#C/C=C(/O)CN	-39.7 ± 0.5	68.8 ± 0.5
N=C1C=C(O)CN1	-40.9 ± 0.5	69.2 ± 0.5
N#C/C=C(\O)CN	-37.6 ± 0.5	71.8 ± 0.5
C=N.N=C=C=CO	27.7 ± 0.5	85.5 ± 2.1
CN.N=C=C=C=O	4.7 ± 0.5	87.6 ± 0.5

* * *

C/C=C1/CCSCO1
[CH2-][S+]1CCC(=O)C1C	31.7 ± 0.6	43.6 ± 0.6
C=C/C(=C/C)OCS	18.3 ± 0.6	76.5 ± 2.1
C/C=C(/CC)OC=S	5.5 ± 0.6	77.3 ± 2.1

* * *

CCC1CC=NO1
C/C=C/C/C=N\O	12.6 ± 0.5	67.5 ± 0.5
CCC1C[C]NO1	34.5 ± 0.5	73.0 ± 0.5
CCC/C=C\N=O	25.7 ± 0.5	79.7 ± 0.5
C/C=C/CCN=O	28.1 ± 0.5	81.7 ± 0.5
CC/C=C/CN=O	28.8 ± 0.5	83.7 ± 0.5

* * *

C=C(C)N(C)N(C)S
C=C(C)[NH+](C)N(C)[S-]	26.4 ± 0.6	35.1 ± 0.6
CC(C)=[N+](C)N(C)[S-]	14.1 ± 0.6	38.4 ± 0.6
CN=C(C)C.CN=S	6.7 ± 2.1	39.2 ± 0.6